Hydrogen shift, carried by another molecule: 4 computed examples (gas phase, electronic energies; relative to the pair in contact; products in contact; closed-shell steps only; machine-learned potential, ±1.9 kJ/mol)

barrier, reaction energy in kJ/mol
O=C/C=C/C(F)F.[Cl-]>>O=CCC=C(F)F.[Cl-]  120  12
N/C=C/C=O.[Cl-]>>N=CCC=O.[Cl-]  137  59
CC(=O)NCN.[Cl-]>>C/C(O)=N/CN.[Cl-]  189  55
C=CC=O.[Br-]>>C=C=CO.[Br-]  241  79